Substituent effects on [R]C=CSCC=C (loss of propene), calculated (electronic energies, gas phase; products apart; lowest routes found)

R = methyl: C=CCS/C=C/C → C=CC.CC=C=S

| R | barrier (kcal/mol) | reaction energy (kcal/mol) |
|---|---|---|
| acetyl | 43.9 ± 0.6 | 20.9 ± 0.6 |
| carbamoyl | 44.0 ± 0.6 | 22.7 ± 0.6 |
| cyano | 44.2 ± 0.6 | 25.3 ± 0.6 |
| formyl | 45.0 ± 0.6 | 22.5 ± 0.6 |
| silyl | 45.5 ± 0.5 | 17.1 ± 0.5 |
| propynyl | 45.6 ± 0.6 | 23.8 ± 0.6 |
| 2-oxopropyl | 45.6 ± 0.7 | 22.0 ± 0.7 |
| vinyl | 46.3 ± 0.6 | 22.8 ± 0.6 |
| chloromethyl | 46.3 ± 0.6 | 23.1 ± 0.6 |
| fluoromethyl | 46.4 ± 0.6 | 22.4 ± 0.6 |
| H | 46.4 ± 0.4 | 20.9 ± 0.4 |
| methylthio | 46.4 ± 0.6 | 23.6 ± 0.6 |
| carboxy | 46.5 ± 0.6 | 23.2 ± 0.6 |
| 2-hydroxyethyl | 46.5 ± 0.6 | 21.7 ± 0.6 |
| trimethylsilyl | 46.6 ± 0.7 | 14.2 ± 0.7 |
| allyl | 46.9 ± 0.6 | 22.1 ± 0.6 |
| methyl | 47.2 ± 0.5 | 22.1 ± 0.5 |
| aminomethyl | 47.5 ± 0.6 | 21.2 ± 0.6 |
| methoxymethyl | 47.5 ± 0.6 | 20.7 ± 0.6 |
| 4-(trifluoromethyl)phenyl | 48.4 ± 1.1 | 22.0 ± 1.1 |
| oxiranyl | 48.7 ± 0.6 | 23.0 ± 0.6 |
| isopropyl | 50.1 ± 0.6 | 21.6 ± 0.6 |